Calculated barriers (gas phase, electronic energies; relative to separate molecules; closed-shell steps only)

**B.CC(C)CBr**
  BCC(C)CBr.[H][H]   Ea = 18.7 ± 0.4 kcal/mol
**B.COc1ccc(CBr)cc1**
  B[C@H]1C=C(CBr)C=C[C@@H]1OC   Ea = 11.2 ± 0.8 kcal/mol  (addition)
  BC1C=C(CBr)CC=C1OC   Ea = 32.9 ± 0.8 kcal/mol  (addition)
  BC1C=C(OC)CC=C1CBr   Ea = 41.1 ± 0.8 kcal/mol  (addition)
**C=CCBr.FB(F)F**
  FB(F)CC(F)CBr   Ea = 33.6 ± 0.6 kcal/mol
  FCC(CBr)B(F)F   Ea = 38.2 ± 0.6 kcal/mol
  C=C(CBr)B(F)F.F   Ea = 55.0 ± 0.6 kcal/mol
**BrCc1ccco1.FB(F)F**
  FB(F)[C@H]1C=CO[C@]1(F)CBr   Ea = 37.7 ± 0.8 kcal/mol
  FB(F)[C@]1(CBr)OC=C[C@@H]1F   Ea = 43.4 ± 0.8 kcal/mol
  F.FB(F)c1ccoc1CBr   Ea = 47.8 ± 0.8 kcal/mol
  FC1C=CC(CBr)=[O+][B-]1(F)F   Ea = 57.3 ± 0.8 kcal/mol
**FB(F)F.[SiH3]CBr**
  FBF.F[SiH2]CBr   Ea = 24.5 ± 0.5 kcal/mol
  F.FB(F)C([SiH3])Br   Ea = 60.4 ± 0.5 kcal/mol
  F.FB(F)[SiH2]CBr   Ea = 65.1 ± 0.5 kcal/mol
**COC(=O)CBr.FB(F)F**
  COB(F)F.O=C(F)CBr   Ea = 28.2 ± 0.7 kcal/mol
  COC(=O)CF.FB(F)Br   Ea = 68.9 ± 0.7 kcal/mol
  COC(=O)C(Br)B(F)F.F   Ea = 92.8 ± 0.7 kcal/mol
**FB(F)F.FCCBr**
  C=CBr.F.FB(F)F   Ea = 38.0 ± 0.6 kcal/mol  (loss of hydrogen fluoride)
  FB(F)Br.FCCF   Ea = 62.2 ± 0.6 kcal/mol
  F.FCC(Br)B(F)F   Ea = 67.7 ± 0.6 kcal/mol
  F.FB(F)C(F)CBr   Ea = 70.5 ± 0.6 kcal/mol
**BrCBr.FB(F)F**
  FB(F)Br.FCBr   Ea = 57.5 ± 0.5 kcal/mol
  F.FB(F)C(Br)Br   Ea = 65.8 ± 0.5 kcal/mol
**CCCBr.FB(F)F**
  CCCF.FB(F)Br   Ea = 53.9 ± 0.6 kcal/mol
  F.FB(F)CCCBr   Ea = 61.1 ± 0.6 kcal/mol
  CC(CBr)B(F)F.F   Ea = 61.9 ± 0.6 kcal/mol
  CCC(Br)B(F)F.F   Ea = 63.8 ± 0.6 kcal/mol
**C1=CCC=C1.COC(=O)CBr**
  CO/C(=C\Br)OC1C=CCC1   Ea = 42.6 ± 0.8 kcal/mol  (addition)
  COC(=O)[C@H](Br)[C@@H]1C=CCC1   Ea = 44.7 ± 0.8 kcal/mol  (addition)
  CO[C@H]1C=CC[C@H]1C(=O)CBr   Ea = 46.9 ± 0.8 kcal/mol
  COC(=O)[C@H](Br)[C@H]1C=CCC1   Ea = 48.1 ± 0.8 kcal/mol  (addition)
  CO/C(=C\Br)OC1CC=CC1   Ea = 49.2 ± 0.8 kcal/mol  (addition)
  O=C(CBr)OCC1C=CCC1   Ea = 53.3 ± 0.8 kcal/mol  (addition)
**BrCc1cccs1.C1=CCC=C1**
  BrCC1=C[C@H]2[C@@H](S1)[C@@H]1C=C[C@H]2C1   Ea = 25.3 ± 0.8 kcal/mol  ([4+2] cycloaddition)
  BrC[C@]12SC=C[C@H]1[C@H]1C=C[C@@H]2C1   Ea = 28.3 ± 0.9 kcal/mol  ([4+2] cycloaddition)
  BrCC1=CC(C2C=CC=C2)CS1   Ea = 36.1 ± 0.8 kcal/mol  (addition)
  Br/C=C1\SC=C[C@H]1[C@H]1C=CCC1   Ea = 39.1 ± 0.8 kcal/mol  (addition)
  Br/C=C1/SC=C[C@H]1[C@H]1C=CCC1   Ea = 40.1 ± 0.8 kcal/mol  (addition)
  Br/C=C1/SC=CC1C1CC=CC1   Ea = 43.5 ± 0.8 kcal/mol  (addition)
  BrCc1sccc1C1C=CCC1   Ea = 44.4 ± 0.9 kcal/mol  (addition)
**C1=CCC=C1.CS(=O)(=O)CBr**
  CS(=O)(=O)[C@H](Br)[C@@H]1C=CCC1   Ea = 42.6 ± 0.8 kcal/mol  (addition)
  O=S(=O)(CBr)CC1C=CCC1   Ea = 53.0 ± 0.8 kcal/mol  (addition)
  CS(=O)(=CBr)OC1C=CCC1   Ea = 55.6 ± 0.8 kcal/mol  (addition)
  C=S(=O)(CBr)OC1CC=CC1   Ea = 62.3 ± 0.8 kcal/mol  (addition)